[R]CC(=O)C=C with hydrogen fluoride (addition): computed barriers against R (gas phase, no zero-point energy; relative to separate molecules; lowest routes found; from a machine-learned potential)

R = 4-methoxyphenyl: C=CC(=O)Cc1ccc(OC)cc1.F → COc1ccc(C/C(O)=C/CF)cc1

| R | barrier (kJ/mol) | reaction energy (kJ/mol) |
|---|---|---|
| H | 95 ± 2 | -11 ± 2 |
| methyl | 96 ± 2 | -9 ± 2 |
| tert-butyl | 96 ± 3 | -12 ± 3 |
| 4-methoxyphenyl | 97 ± 4 | -9 ± 4 |
| difluoromethyl | 98 ± 3 | -15 ± 3 |
| formyl | 98 ± 2 | -12 ± 2 |
| acetoxy | 99 ± 3 | -21 ± 3 |
| allyl | 100 ± 3 | -9 ± 3 |
| fluoromethyl | 101 ± 2 | -10 ± 2 |
| 2-oxopropyl | 102 ± 3 | -12 ± 3 |